Isomers, calculated energies in kcal/mol (electronic energies, gas phase; best shapes found; from a machine-learned potential, ±0.6 kcal/mol)

isomer,energy
C[C@]1(Cl)S[C@H](N)[C@@H]1F,0.0
C[C@@](S)(Cl)[C@@H](F)C=N,4.2
CC(S)(Cl)/C(F)=C\N,8.7